Isomers by computed energy, kcal/mol (gas phase, electronic energies; best shapes found; machine-learned potential)

| isomer | energy |
|---|---|
| CC/N=C(/C(=O)Cl)C(C)O | 0 |
| CCN[C@]1(C(=O)Cl)O[C@@H]1C | 11 ± 1 |
| CC/N=C1\[C@H](C)O[C@@]1(O)Cl | 16 ± 1 |

---

| isomer | energy |
|---|---|
| O=C(O)C1(O)CCCC1 | 0 |
| O=C1OCCCCC1O | 15 ± 1 |
| O=C[C@]1(O)CCC[C@@H]1O | 22 ± 1 |
| O=C=C(O)CCCCO | 55 ± 1 |

---

| isomer | energy |
|---|---|
| N=CC1CCC(=O)S1 | 0 |
| N/C=C1\CCC(=O)S1 | 1 ± 1 |
| N/C=C1\CC=C(O)S1 | 21 ± 1 |
| N/C=C(/S)CC=C=O | 32 ± 1 |
| NCC(=S)CC=C=O | 34 ± 1 |

---

| isomer | energy |
|---|---|
| CC1(CC(=S)Cl)CCC(=O)[SiH2]1 | 0 |
| C=C1CCC(C)(OC(=S)Cl)[SiH2]1 | 5 ± 1 |
| CC1=CCC([SiH3])(OC(=S)Cl)C1 | 9 ± 1 |
| C[C@]12CC[C@](OC(=S)Cl)(C1)[SiH2]2 | 18 ± 1 |
| CC1([SiH2-])CC/C(=[O+]\C(=S)Cl)C1 | 71 ± 2 |

---

| isomer | energy |
|---|---|
| C=CCC(=O)C(=O)C(=O)Cl | 0 |
| O=C1CC2COC(Cl)=C1O2 | 30 ± 1 |
| O=C1C[C@H]2CO[C@]1(Cl)[C]O2 | 50 ± 1 |
| OC1=CC2COC(Cl)=C1O2 | 53 ± 1 |
| Cl[C@]12OC[C@H]3CC(=C1O3)O2 | 69 ± 1 |

---

| isomer | energy |
|---|---|
| C/C=C\C(=C/N)C(=S)OC | 0 |
| C/C=C\C(=C\N)C(=S)OC | 0 |
| COC(=S)[C@@H]1[C@H]2CCN[C@H]21 | 7 ± 1 |
| C/C=C/C(C=N)C(=S)OC | 10 ± 1 |
| C=C[C@H]1[C@@H](N)[C@@H]1C(=S)OC | 17 ± 1 |
| C=CC(/C=C(\S)OC)=C\N | 20 ± 1 |
| C=CC(C=[NH2+])/C=C(/[S-])OC | 50 ± 1 |

---

| isomer | energy |
|---|---|
| COC1=CCSCC1=N | 0 |
| CO[C@]12CCS[C@H]1C2=N | 30 ± 1 |
| COC12CCSCC1=N2 | 30 ± 1 |
| CO[C@H]1CCS[C@H]2N=C12 | 34 ± 1 |
| C=C1NC1(CC=S)OC | 46 ± 1 |

---

| isomer | energy |
|---|---|
| CC#C/C(O)=C/O | 0 |
| CC1=C2[C@H](O)[C@@]12O | 38 ± 1 |
| CC1=C([C]O)C1O | 61 ± 1 |

---

| isomer | energy |
|---|---|
| C/C=C1/CCC1=O | 0 |
| C=CC(=C=O)CC | 2 ± 1 |
| C=CC1=C(O)CC1 | 12 ± 1 |
| C/C=C1\CC=C1O | 15 ± 1 |
| OC12CC=C1CC2 | 48 ± 1 |

---

| isomer | energy |
|---|---|
| C#CC1=C(C(=C)O)SC1 | 0 |
| C#CC1=CS/C1=C(\C)O | 1 ± 1 |
| C#CC(=C=C(C)O)C=S | 18 ± 1 |
| C#CC1C=[S+]/C1=C(\C)[O-] | 33 ± 1 |